Calculated relative energies of isomers, kcal/mol (gas phase, electronic energies; best shapes found)

isomer,energy
CC(C)C(=O)C=C=N,0.0
CC(C)c1ccno1,3.2 ± 0.6
C[C@H]1C[C@]12C=CNO2,51.0 ± 0.6
CC(C)=C1C=C[N-][OH+]1,74.6 ± 0.6

isomer,energy
C1=NCCN1,0.0
C/C=N\C=N,11.8 ± 0.3
[C-]#[N+]CCN,18.6 ± 0.4
[C]1NCCN1,21.8 ± 0.4
N=CN1CC1,27.2 ± 0.3
C=N[CH-][NH+]=C,47.0 ± 0.3
C1=[NH+][CH-]CN1,48.3 ± 0.3
C1=N[CH-]C[NH2+]1,57.6 ± 0.4

isomer,energy
C[C@H]1C[C@@]2(C)N=CO[C@H]2S1,0.0
C=N[C@]1(C)C[C@H](C)SC1=O,6.8 ± 0.7
C=CCC(C)(N=C)C(O)=S,31.7 ± 0.7
C=NC(C)(C=O)CC(C)=S,36.1 ± 0.7

isomer,energy
CC/C=C(\OC)C(=O)C=N,0.0
C/C=C\C(OC)=C(\O)C=N,3.2 ± 0.7
CO/C(=C(\O)C=N)C1CC1,11.8 ± 0.7
CC/C=C(\OC)C1(O)C=N1,32.0 ± 0.7

isomer,energy
CC=C=C(C=N)C(=N)N,0.0
N=CC(C(=N)N)=C1CC1,5.3 ± 0.6
N=C(N)/C(=C/N)C1=CC1,16.3 ± 0.6
N=C(N)C(CN)=C1C=C1,31.8 ± 0.6

isomer,energy
CC1=CCO[SiH](C)C1,0.0
C/C=C(/C)C[Si](C)=O,14.6 ± 0.6
C=C(C)/C=C\O[SiH2]C,23.9 ± 0.6
C=[SiH]OCCC(=C)C,51.2 ± 0.6
CC1=CC[OH+][SiH](C)[CH-]1,67.6 ± 0.6

isomer,energy
O=C1CCC(Cl)=NS1,0.0
O=C(Cl)CCC#[N+][S-],20.2 ± 2.1
O=C=CC/C(Cl)=N\S,30.8 ± 2.1
O=C1CCC1(Cl)N=S,48.0 ± 2.1

isomer,energy
C[C@H](C[C@@H]1CP1)[Si](C)(C)O,0.0
C[C@H](C[C@H]1CP1)[Si](C)(C)O,0.0
CC(=P)CC(C)[Si](C)(C)O,0.1 ± 0.7
C=C(P)CC(C)[Si](C)(C)O,4.8 ± 0.7

isomer,energy
CS(=O)C(=O)C=C=N,0.0
CS(=O)c1ccno1,10.4 ± 0.6
CSC(=O)/C=C\N=O,20.2 ± 0.6
[CH2-][S+](O)c1ccno1,39.7 ± 0.6

isomer,energy
N#CC1=CC1C(=O)Br,0.0
C#Cc1cc(Br)on1,18.3 ± 0.6
C#Cc1nocc1Br,19.1 ± 0.6
O=C(Br)/C=C1/C2=CN21,76.5 ± 0.9